Calculated reactions and barriers (gas phase, no zero-point energy; reactants and products apart; closed-shell steps only)

reactant: c1csc([CH:1]([OH:2])[SH:3])c1
product: [OH2:2].c1csc([CH:1]=[S:3])c1
bonds: broken C1–O2, S3–H4; formed O2–H4
reaction energy: 20 ± 2 kJ/mol
barrier: 162 ± 2 kJ/mol

reactant: c1csc([CH:1]([OH:2])[SH:3])c1
product: [SH2:3].c1csc([CH:1]=[O:2])c1
bonds: broken C1–S3, O2–H4; formed S3–H4
reaction energy: 26 ± 2 kJ/mol
barrier: 163 ± 2 kJ/mol

reactant: OC([SH:1])[c:2]1scc[cH:3]1
product: O[C@@H]1[S:1][C@:2]12SC=C[CH2:3]2
bonds: broken S1–H4; formed S1–C2, C3–H4
reaction energy: 73 ± 3 kJ/mol
barrier: 217 ± 3 kJ/mol

reactant: OC([SH:1])[c:2]1cc[cH:3]s1
product: O[C@@H]1[S:1][C@:2]12C=C[CH2:3]S2
bonds: broken S1–H4; formed S1–C2, C3–H4
reaction energy: 70 ± 2 kJ/mol
barrier: 259 ± 2 kJ/mol

reactant: SC([OH:1])[c:2]1scc[cH:3]1
product: S[C@H]1[O:1][C@:2]12SC=C[CH2:3]2
bonds: broken O1–H4; formed O1–C2, C3–H4
reaction energy: 125 ± 2 kJ/mol
barrier: 296 ± 3 kJ/mol

reactant: Clc1ccc([CH2:3][C:1](OCC2CC2)=[NH:2])cc1
product: C1CC1CO[C:1]#[N:2].Clc1ccc([CH3:3])cc1
bonds: broken C1–C3, N2–H4; formed C3–H4
reaction energy: 112 ± 4 kJ/mol
barrier: 435 ± 4 kJ/mol

reactant: Clc1cc[c:2](CC(OCC2CC2)=[NH:1])[cH:3]c1
product: ClC1=C[C@H:3]2[N:1]=C(OCC3CC3)C[C@@H:2]2C=C1
bonds: broken N1–H4; formed N1–C3, C2–H4
reaction energy: 116 ± 4 kJ/mol
barrier: 455 ± 5 kJ/mol

reactant: CCOC[N:1]=O.OCC(O)[PH2:2]
product: CCOC[NH+:1]([O-])[PH:2]C(O)CO
bonds: broken P2–H3; formed N1–P2, N1–H3
reaction energy: -78 ± 3 kJ/mol
barrier: 103 ± 9 kJ/mol

reactant: CCOC[N:1]=[O:2].OC(P)C[OH:3]
product: CCOC[N:1]([OH:2])[O:3]CC(O)P
bonds: broken O3–H4; formed N1–O3, O2–H4
reaction energy: 24 ± 3 kJ/mol
barrier: 184 ± 3 kJ/mol

reactant: C=C[PH:1][CH:2]=[C:3]=C=CCCN
product: C=C[P:1]1[CH2:2][C:3]1=C=CCCN
bonds: broken P1–H4; formed P1–C3, C2–H4
reaction energy: -20 ± 3 kJ/mol
barrier: 175 ± 3 kJ/mol

reactant: NCCC=C=C=C[PH:3][CH:2]=[CH2:1]
product: NCCC=C=C=C[P:3]1[CH2:1][CH2:2]1
bonds: broken P3–H4; formed C1–P3, C2–H4
reaction energy: -23 ± 3 kJ/mol
barrier: 194 ± 9 kJ/mol

reactant: C=C[PH:1]C=[C:2]=[C:3]=CCCN
product: C=C[P:1]1=C[C:2]=1/[CH:3]=C/CCN
bonds: broken P1–H4; formed P1–C2, C3–H4
reaction energy: -48 ± 3 kJ/mol
barrier: 208 ± 9 kJ/mol